[1,3] hydrogen shift, calculated barrier and reaction energy (gas phase, electronic energies; closed-shell steps only; machine-learned potential, ±0.6 kcal/mol)

(barrier, reaction energy; kcal/mol)
C/C(N)=C/[C@@H](C)[C@H](C)F → C=C([NH3+])[CH-][C@@H](C)[C@H](C)F: 84, 63
C=CNCCNC → C/C=N/CCNC: 65, -6
O=C=C(F)C(O)=S → O=C=C(F)C(=O)S: 30, 0
CC(=O)/C=C/C(C)=[O+]\C(C)(C)C → CC(O)=C=C/C(C)=[O+]\C(C)(C)C: 66, 19
CNC(=O)C(C)(C)C → C/N=C(/O)C(C)(C)C: 48, 18
CC/C(=C(\O)Br)C(C)(C)N → CCC(C(=O)Br)C(C)(C)N: 60, -23
C[C@@H]1CC(=N)O[C@@H](C)C1 → C[C@@H]1C=C(N)O[C@@H](C)C1: 65, 5
C=C(C=C=CO)CBr → C=C(/C=C\C=O)CBr: 52, -19
C=C(C)C(C=N)COCO → C=C(C)/C(=C/N)COCO: 62, -4
N[C@@]1(S)CCC[C@@H]1O → [NH3+][C@@]1([S-])CCC[C@@H]1O: 26, 14